Computed reactions, easiest found (electronic energies, gas phase; relative to separate molecules)

**C/N=C1/BC=CCC1=C1CC1**

| product | reaction energy (kcal/mol) | barrier (kcal/mol) | kind |
|---|---|---|---|
| C=NC1=C(C2CC2)CC=CB1 | -19.7 ± 0.8 | 27.3 ± 0.8 | [1,5] hydrogen shift |
| C/N=C1/BC=CC[C@]12[C@@H]1C[C@@H]12 | 11.0 ± 0.8 | 77.7 ± 0.8 |  |
| CNC1=C(C2=CC2)CC=CB1 | 2.1 ± 0.8 | 88.0 ± 2.1 | [1,5] hydrogen shift |

**C[C@@H]1C2=N[C@]21Cl.NC(O)=C=O**

| product | reaction energy (kcal/mol) | barrier (kcal/mol) | kind |
|---|---|---|---|
| C[C@@H]1[C@H]2N(C(=O)C(N)=O)[C@@]12Cl | -78.3 ± 0.8 | 12.4 ± 0.8 | addition |